[R]C=CC#N with ammonia (addition): calculated barriers for 9 substituents R (gas phase, electronic energies; relative to separate molecules; closed-shell steps only; lowest routes found; from a machine-learned potential)

R = methoxycarbonyl: COC(=O)/C=C\C#N.N → COC(=O)/C=C\C(=N)N

barrier, reaction energy (eV)
- hydroxymethyl  2.27 ± 0.02  -0.47 ± 0.02
- bromo  2.33 ± 0.02  -0.42 ± 0.02
- trifluoromethyl  2.46 ± 0.03  -0.44 ± 0.03
- benzyl  2.46 ± 0.04  -0.32 ± 0.04
- H  2.46 ± 0.02  -0.45 ± 0.02
- aminomethyl  2.50 ± 0.02  -0.37 ± 0.02
- methoxycarbonyl  2.51 ± 0.03  -0.52 ± 0.03
- mercapto  2.57 ± 0.02  -0.32 ± 0.02
- isopropyl  2.59 ± 0.02  -0.23 ± 0.02